Lowest calculated barriers found (gas phase, no zero-point energy; reactants and products apart)

{
 "reactant": "O=C=C1CN=CC(O)(O)C1",
 "reactions_kcal_mol": [
  {
   "product": "O.O=C=C1CN=CC(=O)C1",
   "barrier": 45.6,
   "reaction_energy": 7.8,
   "error": 0.7,
   "type": "loss of water"
  },
  {
   "product": "C=C(C=O)C/N=C\\C(=O)O",
   "barrier": 55.0,
   "reaction_energy": -5.1,
   "error": 0.7
  },
  {
   "product": "C=CC/N=C\\C(=O)O.[C-]#[O+]",
   "barrier": 58.5,
   "reaction_energy": 0.4,
   "error": 0.7,
   "type": "loss of carbon monoxide"
  },
  {
   "product": "O[C@]12C=NC[C@H](C1)O2.[C-]#[O+]",
   "barrier": 67.8,
   "reaction_energy": 11.9,
   "error": 0.7,
   "type": "loss of carbon monoxide"
  },
  {
   "product": "OC1(O)C=NC=CC1.[C-]#[O+]",
   "barrier": 68.7,
   "reaction_energy": -2.7,
   "error": 0.7,
   "type": "loss of carbon monoxide"
  },
  {
   "product": "O=C=C1CN[C@H]2O[C@@]2(O)C1",
   "barrier": 72.0,
   "reaction_energy": 12.6,
   "error": 0.7
  },
  {
   "product": "C=NCC(=C=O)CC(=O)O",
   "barrier": 81.5,
   "reaction_energy": -4.3,
   "error": 0.7
  }
 ]
}
{
 "reactant": "N#COC(N)F.OCCPS",
 "reactions_kcal_mol": [
  {
   "product": "N=C(OC(N)F)SPCCO",
   "barrier": 46.0,
   "reaction_energy": -25.4,
   "error": 0.8,
   "type": "addition"
  },
  {
   "product": "N=C(OCCPS)OC(N)F",
   "barrier": 47.8,
   "reaction_energy": -29.1,
   "error": 0.8,
   "type": "addition"
  }
 ]
}
{
 "reactant": "CCC(Cl)(C=S)OC=S",
 "reactions_kcal_mol": [
  {
   "product": "CC/C(Cl)=C\\SSC=O",
   "barrier": 24.5,
   "reaction_energy": -18.7,
   "error": 0.6,
   "type": "[3,3] sigmatropic shift"
  },
  {
   "product": "CC/C(Cl)=C/S.O=C=S",
   "barrier": 36.8,
   "reaction_energy": -28.0,
   "error": 0.6
  },
  {
   "product": "C/C=C(/C=S)OC=S.Cl",
   "barrier": 45.7,
   "reaction_energy": 11.8,
   "error": 0.7,
   "type": "loss of hydrogen chloride"
  },
  {
   "product": "CCC(Cl)(C[S-])OC#[S+]",
   "barrier": 46.5,
   "reaction_energy": 45.2,
   "error": 2.1,
   "type": "[1,4] hydrogen shift"
  },
  {
   "product": "CCC(=O)C=S.S=CCl",
   "barrier": 47.0,
   "reaction_energy": 12.0,
   "error": 0.7
  },
  {
   "product": "CCC(Cl)=C=S.O=CS",
   "barrier": 50.4,
   "reaction_energy": 14.2,
   "error": 0.6
  },
  {
   "product": "C=C.S=CO/C(Cl)=C\\S",
   "barrier": 53.7,
   "reaction_energy": 29.9,
   "error": 0.6,
   "type": "loss of ethylene"
  },
  {
   "product": "C=C.S=CO/C(Cl)=C/S",
   "barrier": 55.2,
   "reaction_energy": 29.1,
   "error": 0.6,
   "type": "loss of ethylene"
  }
 ]
}